Lowest calculated barriers found (gas phase, electronic energies; products apart; closed-shell steps only; from a machine-learned potential)

From COCO/C(C)=C\F
* C=O.CO/C(C)=C\F, activation energy 340 ± 2 kJ/mol, energy change +61 ± 2 kJ/mol
* C.C/C(=C/F)OC=O, activation energy 369 ± 9 kJ/mol, energy change -59 ± 2 kJ/mol